Calculated relative energies of isomers, kcal/mol (gas phase, electronic energies; best shapes found; from a machine-learned potential, ±0.6 kcal/mol)

CC1ONCCC1=O < C=CC(=O)C(C)ON < C/C=C1/OC1(C)ON < C=C=C(O)C(C)ON
0.0, 15.3, 39.4, 39.5